Calculated reactions (gas phase, no zero-point energy; closed-shell steps only; from a machine-learned potential)

From Cc1ccc(CC(=C=O)C(F)F)cc1

| product | barrier (kJ/mol) | kind |
|---|---|---|
| C[C@@]12C=C[C@]3(C=C1)C[C@]3(C(F)F)C2=O | 307 ± 4 |  |
| CC1=CC2C(=CC1)CC(=C=O)C2(F)F | 398 ± 9 |  |

From C#CC(=C=O)CS(C)=O

| product | barrier (kJ/mol) | kind |
|---|---|---|
| C#CC(=C)C(=O)OSC | 80 ± 3 | [2,3] sigmatropic shift |
| C#CC1C[S+]([CH2-])OC1=O | 175 ± 3 |  |
| C#CC(=C)C=O.C=S=O | 206 ± 3 |  |
| C#C/C([C-]=O)=C/[S+](C)O | 209 ± 3 | [1,3] hydrogen shift |
| C#CC(=C=O)C[S+]([CH2-])O | 226 ± 3 | [1,3] hydrogen shift |
| C=C=C1CS(=O)CC1=O | 295 ± 9 |  |
| C=C1C(=O)/C1=C/S(C)=O | 321 ± 3 |  |

From CC(=O)CCC([SiH3])=C=O

| product | barrier (kJ/mol) | kind |
|---|---|---|
| CC1CCC(=C=O)[SiH2]O1 | 193 ± 3 |  |
| CC1=CCC([SiH3])C(=O)O1 | 217 ± 3 |  |
| C=C1CCC([SiH3])C(=O)O1 | 223 ± 3 |  |
| CC1CC=C([SiH3])C(=O)O1 | 230 ± 3 |  |
| CC1(O)CCC(=[SiH2])C1=O | 272 ± 3 |  |
| C/C(O)=C\CC([SiH3])=C=O | 287 ± 3 | [1,3] hydrogen shift |
| CC1(O)CC=C([SiH3])C1=O | 306 ± 9 |  |

From O=C=C(CCCl)Oc1ccccc1

| product | barrier (kJ/mol) | kind |
|---|---|---|
| O=C1c2ccccc2OC1CCCl | 276 ± 9 |  |
| O=C1[C@@H]2C=C[C@]3(C=C2)O[C@]13CCCl | 335 ± 4 |  |

From O=C=CCCC(=O)O

| product | barrier (kJ/mol) | kind |
|---|---|---|
| O=C1CCCC(=O)O1 | 186 ± 1 |  |
| C=CC(=O)OC(=C)O | 222 ± 1 | [3,3] sigmatropic shift |
| O=C1CCC=C(O)O1 | 240 ± 1 |  |
| O=C1C=CCC(O)O1 | 275 ± 2 |  |
| C#CO.C=CC(=O)O | 300 ± 1 |  |
| CCC=C=O.O=C=O | 327 ± 1 | loss of carbon dioxide |
| O=C=CCC=C(O)O | 329 ± 1 | [1,3] hydrogen shift |
| O=CC1CCC(=O)O1 | 334 ± 2 |  |
| O=C1C=CCC1(O)O | 349 ± 8 |  |
| O=C=CCCO.[C-]#[O+] | 467 ± 1 | loss of carbon monoxide |

From CC#CC(C)=C=O

| product | barrier (kJ/mol) | kind |
|---|---|---|
| C=C=C1C(C)=C1O | 289 ± 1 |  |
| C=C(C#CC)C=O | 294 ± 1 | [1,3] hydrogen shift |
| C=C=C=C(C)C=O | 314 ± 1 | [1,5] hydrogen shift |
| C=CC#CC.[C-]#[O+] | 316 ± 1 | loss of carbon monoxide |
| C=C1C(=O)/C1=C\C | 328 ± 1 |  |
| C=C1C=C(C)C1=O | 366 ± 8 |  |
| C=C=C1C(=O)C1C | 415 ± 1 |  |